Computed reactions, easiest found (gas phase, electronic energies; reactants and products apart; closed-shell steps only)

reaction, barrier, reaction energy (kcal/mol)
CC[C@H](C)[C@]1(C)C[C@H]1Cl -> CC/C(C)=C(/C)CCCl | 69.5 ± 0.6 | -7.3 ± 0.6
CC[C@H](C)[C@]1(C)C[C@H]1Cl -> C=C(CCCl)C(C)CC | 72.5 ± 2.1 | -5.6 ± 0.6
C=CO/C(P)=C\C(N)(O)O -> C=CO/C(P)=C\C(N)=O.O | 33.9 ± 0.7 | -6.3 ± 0.7
C=CO/C(P)=C\C(N)(O)O -> C=CO/C(P)=C\C(=N)O.O | 44.4 ± 0.7 | 5.9 ± 0.7
C=CO/C(P)=C\C(N)(O)O -> CC=O.NC(O)(O)C=C=P | 47.5 ± 0.7 | 11.6 ± 0.7
C=CO/C(P)=C\C(N)(O)O -> NC(O)(O)/C=C1\OCCP1 | 53.7 ± 2.1 | -24.0 ± 0.7
C=CO/C(P)=C\C(N)(O)O -> C=CO.NC(O)(O)C=C=P | 59.6 ± 0.7 | 20.9 ± 0.7
C/N=C\C1=C=NOC1C -> C=N/C=C1\C=NOC1C | 3.2 ± 2.1 | -67.3 ± 2.1
N=C(F)CF.OC1CCN1O -> N[C@](F)(CF)O[C@@H]1CCN1O | 46.1 ± 0.8 | -14.1 ± 0.8
CCC(OC)N(C)CCl -> CCC=O.CN(C)CCl | 76.0 ± 0.6 | 6.3 ± 0.6
CCC(OC)N(C)CCl -> COC(CCCl)N(C)C | 82.2 ± 0.6 | 7.1 ± 0.6
CCC(OC)N(C)CCl -> C=NC(CC)OC.CCl | 83.4 ± 0.6 | 19.3 ± 0.6
CCC(OC)N(C)CCl -> C=NCCl.CCCOC | 85.5 ± 2.1 | 22.8 ± 0.6
CCC(OC)N(C)CCl -> [CH2-][NH+](CCl)C(CC)OC | 91.4 ± 0.7 | 69.8 ± 0.6
C/C=C(/C=O)C1=CC1 -> C=CC(C=O)=C1CC1 | 38.0 ± 0.3 | -11.8 ± 0.3
C/C=C(/C=O)C1=CC1 -> C=CC(=C=CC)C=O | 48.8 ± 0.5 | -17.2 ± 0.3
C/C=C(/C=O)C1=CC1 -> CC=C=C1CC1.[C-]#[O+] | 53.0 ± 0.4 | 4.6 ± 0.3
C/C=C(/C=O)C1=CC1 -> C=C/C(=C\O)C1=CC1 | 65.6 ± 0.4 | 8.4 ± 0.3
C/C=C(/C=O)C1=CC1 -> C=O.CC=C=C1C=C1 | 80.3 ± 0.4 | 57.3 ± 0.3
C/C=C(/C=O)C1=CC1 -> CCC(C=O)=C1C=C1 | 89.3 ± 0.3 | 3.3 ± 0.3
C/C=C/CCO.FC(F)N1CO1 -> CC(CCCO)N(C=O)C(F)F | 48.9 ± 2.2 | -86.4 ± 0.8
C=C1[C@H](O)C[C@@]1(C)Br -> Br.C=C1CC(O)C1=C | 46.8 ± 0.6 | 22.6 ± 0.6
C=C1[C@H](O)C[C@@]1(C)Br -> Br.C=C1C(C)=CC1O | 49.5 ± 0.6 | 21.4 ± 0.6
C=C1[C@H](O)C[C@@]1(C)Br -> C=C1C=CC1(C)Br.O | 72.5 ± 0.6 | 15.7 ± 0.6
C=C1[C@H](O)C[C@@]1(C)Br -> C=C(C=O)C(C)(C)Br | 79.3 ± 0.6 | -14.6 ± 0.6
C=C1[C@H](O)C[C@@]1(C)Br -> CC1=C(O)CC1(C)Br | 104.7 ± 2.1 | -7.5 ± 0.6
C=C(OCF)C(C)S -> C[C@H]1S[C@]1(C)OCF | 48.1 ± 0.6 | -4.4 ± 0.6
C=C(OCF)C(C)S -> C=C=C(C)S.OCF | 81.0 ± 0.6 | 32.5 ± 0.6
C=C(OCF)C(C)S -> C#CC(C)S.OCF | 85.3 ± 0.6 | 36.2 ± 0.6
NC1(S)CCC=C(F)C1=O -> [NH3+]C1([S-])CCC=C(F)C1=O | 38.1 ± 0.7 | 16.4 ± 0.7
NC1(S)CCC=C(F)C1=O -> N[C@]1(S)CC=C[C@H](F)C1=O | 58.0 ± 0.8 | 7.2 ± 0.7
NC1(S)CCC=C(F)C1=O -> N[C@]12CC[C@H](S1)[C@@H](F)C2=O | 59.8 ± 2.1 | -7.7 ± 0.7
NC1(S)CCC=C(F)C1=O -> CC/C=C(/F)C(=O)C(N)=S | 78.8 ± 0.7 | 9.3 ± 0.7
NC1(S)CCC=C(F)C1=O -> N=C(S)CCCC(F)=C=O | 79.2 ± 0.7 | 34.5 ± 0.7
CC(O)=C1CC1.N=C/C(N)=C/Cl -> C[C@](O)(C1CC1)[C@H](Cl)C(=N)C=N | 39.8 ± 0.8 | -30.0 ± 0.8
C=CN1OC1O.Cc1ncnoc1=O -> C=C1C(=O)ON=CN1[C@H](C)N1O[C@@H]1O | 40.1 ± 1.0 | -18.0 ± 1.0